N=CCC1CC1 with 6 partners: lowest calculated barriers found (gas phase, no zero-point energy; reactants and products apart; closed-shell steps only; ±0.7 kcal/mol)

N,N-dimethylvinylamine: CC(N/C=C/C1CC1)N(C)C, barrier 32.7 kcal/mol, ΔE -14.8 kcal/mol
imidazole: C1=N[C@@H]2N[C@H]1[C@@H](CC1CC1)N2, barrier 34.5 kcal/mol, ΔE 5.6 kcal/mol
hydrazine: NNC(N)CC1CC1, barrier 40.9 kcal/mol, ΔE -18.2 kcal/mol
methyl vinyl ether: COC(C)N/C=C/C1CC1, barrier 41.9 kcal/mol, ΔE -19.5 kcal/mol
hydrogen chloride: NC(Cl)CC1CC1, barrier 6.1 kcal/mol, ΔE -19.4 kcal/mol
ethanol: CC1CC1.CCOC=N, barrier 84.7 kcal/mol, ΔE -6.4 kcal/mol